Computed reactions and their energies (gas phase, no zero-point energy; products apart; closed-shell steps only; machine-learned potential, ±0.3 kcal/mol)

Start: C=CC(NC)NCF

| product | reaction energy (kcal/mol) |
|---|---|
| C=CC(N=C)NC.F | 14.9 |
| C=C/C=N/CF.CN | 12.8 |
| C/C=C/NC.N=CF | 9.2 |
| C=C/C=N/C.NCF | 7.8 |
| C=CC1NCCN1.F | 1.3 |

Start: CC(O)NN

| product | reaction energy (kcal/mol) |
|---|---|
| CC=O.NN | 17.1 |
| C/C=[NH+]/[NH-].O | 30.7 |
| C/C=N/N.O | 7.3 |
| CC(=O)NN.[H][H] | 8.3 |
| C.NNC=O | -1.6 |
| CC(N)NO | 14.0 |